Loss of chloromethane: 6 computed examples (electronic energies, gas phase; products apart, ions in contact; closed-shell steps only)

barrier, reaction energy in kJ/mol
CC([OH2+])CCl | CC=[OH+].CCl | 283 ± 1 | +7 ± 1
COC(C)(Cl)SN=S | CC(=O)SN=S.CCl | 288 ± 9 | -1 ± 9
CO[C@H](Cl)[C@@H](C)CCN | CC(C=O)CCN.CCl | 308 ± 3 | +32 ± 3
C[C@@H](Cl)N(C)[C@H](C)Cl | C/C=N/C(C)Cl.CCl | 324 ± 2 | +62 ± 2
C[C@@H](Cl)N(C)[C@H](C)Cl | C/C=N\C(C)Cl.CCl | 337 ± 2 | +84 ± 2
CC1N(C)C1(Cl)Cl | CC1N=C1Cl.CCl | 371 ± 2 | +96 ± 2